Computed reactions, easiest found (electronic energies, gas phase; products apart; closed-shell steps only; machine-learned potential)

Start: O=C1CONSN1

| product | barrier (kcal/mol) | reaction energy (kcal/mol) |
|---|---|---|
| OC1=NSNOC1 | 42.8 ± 0.5 | +3.9 ± 0.5 |
| N=C(O)CON=S | 48.2 ± 0.5 | +7.8 ± 0.5 |
| C=C([O-])NS[NH+]=O | 52.6 ± 2.1 | +42.9 ± 2.1 |
| Oc1co[nH]s[nH]1 | 68.0 ± 0.5 | +18.8 ± 0.5 |

Start: C/C=C1\C(=O)OC1=S

| product | barrier (kcal/mol) | reaction energy (kcal/mol) |
|---|---|---|
| CC=C=C=O.O=C=S | 27.8 ± 0.6 | +12.8 ± 0.6 |
| CC=C=C=S.O=C=O | 32.3 ± 0.6 | +5.2 ± 0.6 |
| CC1SC(=O)C1=C=O | 34.5 ± 0.6 | -3.4 ± 0.6 |
| C=CC1=C(O)OC1=S | 52.0 ± 0.6 | +29.6 ± 0.6 |
| C/C=C1/SC1=O.[C-]#[O+] | 52.2 ± 0.6 | +18.8 ± 0.6 |

Start: COC1COC(=S)C1

| product | barrier (kcal/mol) | reaction energy (kcal/mol) |
|---|---|---|
| CO.S=C1C=CCO1 | 60.1 ± 0.6 | +12.4 ± 0.6 |
| COC1C=C(S)OC1 | 63.7 ± 0.6 | +13.2 ± 0.6 |
| S[C@]12CO[C@H](CO1)C2 | 74.2 ± 0.6 | +2.2 ± 0.6 |
| COC(C=C=S)CO | 80.7 ± 0.6 | +25.0 ± 0.6 |
| COC(C=O)CC=S | 82.6 ± 0.6 | +16.8 ± 0.6 |
| C=C(C)OC.O=C=S | 82.8 ± 0.6 | -9.1 ± 0.6 |